Calculated start, saddle point and product (gas phase, no zero-point energy; ±3 kJ/mol)

SC1=NCNO1 → S=C1NCNO1 ([1,3] hydrogen shift)

Start (Å)
S -1.13 0.72 2.27
C -0.35 0.29 0.77
N -0.78 -0.47 -0.15
C 0.23 -0.33 -1.20
N 1.43 0.22 -0.55
O 0.86 0.89 0.61
H -2.26 0.10 1.94
H -0.13 0.37 -1.95
H 0.48 -1.28 -1.66
H 1.92 -0.56 -0.11

Saddle point (Å), 145 kJ/mol above the start
S 0.92 0.73 2.46
C 0.62 0.13 0.90
N -0.50 0.59 0.42
C -0.80 -0.21 -0.76
N 0.52 -0.75 -1.14
O 1.27 -0.74 0.13
H -0.53 1.14 1.66
H -1.47 -1.03 -0.52
H -1.19 0.37 -1.59
H 1.01 -0.01 -1.65

Product (Å), -33 kJ/mol from the start
S 1.25 0.55 2.51
C 0.67 0.18 1.04
N -0.44 0.67 0.42
C -0.76 -0.21 -0.70
N 0.56 -0.69 -1.07
O 1.26 -0.72 0.21
H -1.14 1.10 0.99
H -1.39 -1.04 -0.40
H -1.20 0.33 -1.53
H 1.04 0.06 -1.56

Changing bonds at start, saddle and product (Å; atoms numbered as listed): S1–H7 1.34, 1.71, 2.89; N3–H7 2.62, 1.36, 1.00


C=C1OCCC2=COC12CF → C=C1OCCC(C=O)=C1CF (ring opening)

Start (Å)
C 1.97 -1.15 1.05
C 0.98 -0.35 0.69
O 0.78 0.86 1.32
C 0.15 1.88 0.55
C -1.31 1.55 0.22
C -1.31 0.10 -0.10
C -1.91 -1.06 0.20
O -0.84 -1.92 -0.04
C -0.06 -0.70 -0.34
C 0.45 -0.86 -1.75
F 1.02 0.33 -2.17
H 2.06 -2.13 0.60
H 2.67 -0.86 1.83
H 0.23 2.78 1.15
H 0.71 2.02 -0.38
H -1.96 1.76 1.07
H -1.63 2.17 -0.62
H -2.86 -1.44 0.55
H -0.39 -1.09 -2.41
H 1.20 -1.64 -1.81

Saddle point (Å), 77 kJ/mol above the start
C 2.21 -0.88 0.83
C 1.10 -0.16 0.61
O 0.82 0.94 1.38
C 0.09 1.95 0.68
C -1.34 1.50 0.39
C -1.24 0.10 -0.10
C -1.99 -1.04 -0.03
O -1.17 -2.07 -0.03
C 0.04 -0.55 -0.32
C 0.43 -1.15 -1.64
F 1.15 -0.18 -2.33
H 2.39 -1.78 0.27
H 2.90 -0.59 1.61
H 0.12 2.83 1.32
H 0.61 2.17 -0.25
H -1.94 1.56 1.30
H -1.77 2.19 -0.34
H -3.06 -1.20 -0.01
H -0.45 -1.40 -2.22
H 1.07 -2.02 -1.52

Product (Å), -138 kJ/mol from the start
C 2.58 -0.24 0.45
C 1.31 0.17 0.44
O 0.99 1.24 1.24
C -0.14 1.98 0.81
C -1.36 1.09 0.76
C -1.06 -0.12 -0.08
C -2.24 -0.79 -0.67
O -2.31 -1.94 -1.03
C 0.22 -0.51 -0.28
C 0.60 -1.65 -1.18
F 1.53 -1.21 -2.12
H 2.89 -1.10 -0.13
H 3.31 0.28 1.04
H -0.25 2.79 1.52
H 0.06 2.40 -0.18
H -1.65 0.80 1.77
H -2.20 1.64 0.33
H -3.13 -0.14 -0.75
H -0.26 -2.04 -1.71
H 1.07 -2.45 -0.61

Changing bonds at start, saddle and product (Å; atoms numbered as listed): O8–C9 1.48, 1.96, 3.01